Isomers by computed energy, kcal/mol (electronic energies, gas phase; best shapes found)

CNCCNC(C)=N  0.0
CN1CCNC1(C)N  0.3 ± 0.6
CC(=N)N(C)CCN  1.7 ± 0.6
CNCC/N=C(/C)N  2.7 ± 0.6
C=C(N)NCCNC  10.4 ± 0.6

CN1OC(C#CC(=O)S)C1=O  0.0
CN1OC(C#CC(O)=S)C1=O  0.7 ± 0.8
CN1OC(=C=C=C(O)S)C1=O  17.8 ± 0.8
C=NOC(=C=C=C(O)S)C=O  18.8 ± 0.8
C/N=C(\[O-])C(=O)C#CC(O)=[SH+]  19.5 ± 2.1